[1,6] hydrogen shift, calculated (gas phase, no zero-point energy; machine-learned potential, ±0.5 kcal/mol)

barrier, reaction energy in kcal/mol
NC(=O)C/C=N/[OH2+] | [NH2+]=C(O)C/C=N/O | 7.4 | -35.0
CS(=O)(=O)C/C=N/[OH2+] | CS(=O)(=[OH+])C/C=N/O | 8.5 | -23.1
N#CC/C=N\[OH2+] | [NH+]#CC/C=N\O | 9.6 | -17.0
NC(=O)C/C(=N/[OH2+])C(F)F | [NH2+]=C(O)C/C(=N/O)C(F)F | 11.3 | -34.5
COC(=O)C/C=N/[OH2+] | C/[O+]=C(\O)C/C=N/O | 12.1 | -28.6
CC(=O)C/C=N/[OH2+] | CC(=[OH+])C/C=N/O | 13.5 | -26.8
COC(O)=C=C(O)C1=CN1 | COC([O-])=C=C(O)C1=[NH+]C1 | 24.2 | -19.2
C/C(CC#N)=N\[OH2+] | C/C(CC#[NH+])=N\O | 32.2 | -14.8